Calculated reactions (gas phase, no zero-point energy; ±3 kJ/mol)

C#C[C@]1(C)[C@H](C)O[C@H]1F
1. C=C=C(C)C(F)OC=C; activation energy 200 kJ/mol